Calculated reactions (gas phase, no zero-point energy; reactants and products apart; closed-shell steps only)

CCC(=O)[C:2]#[N:3].CN(C(Cl)Br)[OH:1]>>CCC(=O)[C:2]([O:1]N(C)C(Cl)Br)=[NH:3]
broken O1-H4; formed O1-C2, H4-N3
barrier 196 ± 4 kJ/mol   reaction energy -54 ± 4 kJ/mol

C/C(=C(\C)[CH:3]=[C:4]=O)[S:2][CH3:1]>>CC1=C(C)[CH:3]([CH3:1])[C:4](=O)[S:2]1
broken C1-S2; formed C1-C3, S2-C4
barrier 139 ± 3 kJ/mol   reaction energy -138 ± 3 kJ/mol

C/C(C=[C:4]=O)=[C:3](\C)[S:2][CH3:1]>>CC1=C[C:4](=O)[S:2][C:3]1(C)[CH3:1]
broken C1-S2; formed C1-C3, S2-C4
barrier 195 ± 3 kJ/mol   reaction energy -150 ± 3 kJ/mol

C/C(C=[C:2]=O)=C(\C)S[CH3:1]>>CC(/C=[CH:2]/[O-])=C(\C)[S+]=[CH2:1]
broken C1-H3; formed C2-H3
barrier 203 ± 3 kJ/mol   reaction energy 132 ± 3 kJ/mol

C/C(C=[C:4]=O)=[C:3](\C)[S:2][CH3:1]>>CC1=C[C:4](=O)[S+:2]([CH2-:1])[CH:3]1C
broken C1-H5; formed S2-C4, C3-H5
barrier 241 ± 3 kJ/mol   reaction energy 115 ± 3 kJ/mol

C/C(=C(\C)[CH:3]=C=O)[S:2][CH3:1]>>CC(C(C)=[C:3]=C=O)=[S:2].[CH4:1]
broken C1-S2, C3-H4; formed C1-H4
barrier 294 ± 9 kJ/mol   reaction energy 117 ± 3 kJ/mol

C/C(C=C=O)=[C:2](/[S:1]C)[CH3:3]>>CC(C=C=O)=[C:2]=[CH2:3].C[SH:1]
broken S1-C2, C3-H4; formed S1-H4
barrier 354 ± 3 kJ/mol   reaction energy 157 ± 3 kJ/mol

C/C(=C/[O:2][CH3:1])C(F)=[C:3](C)C>>C/C(C=[O:2])=C(\F)[C:3](C)(C)[CH3:1]
broken C1-O2; formed C1-C3
barrier 236 ± 3 kJ/mol   reaction energy -72 ± 3 kJ/mol